Easiest reactions found, calculated (gas phase, no zero-point energy; products apart; closed-shell steps only)

From S/C=C1\CSC=C1S
1. [S-]C1=C(CS)C[S+]=C1; ΔE 19.6 ± 2.1 kcal/mol, Ea = 41.2 ± 0.6 kcal/mol
2. [S-]CC1=C(S)C=[S+]C1; ΔE 37.8 ± 2.1 kcal/mol, Ea = 41.8 ± 0.6 kcal/mol
3. [S-]/C=C1\C[SH+]C=C1S; ΔE 40.9 ± 0.6 kcal/mol, Ea = 55.7 ± 0.6 kcal/mol
4. S=C1CSC/C1=C\S; ΔE -0.4 ± 0.6 kcal/mol, Ea = 58.1 ± 0.6 kcal/mol
5. S=C/C(S)=C1\CC1S; ΔE 36.3 ± 0.6 kcal/mol, Ea = 67.7 ± 0.6 kcal/mol

---

From CC1=NNC(C#N)O1
1. C/C([O-])=N/[NH+]=C\C#N; ΔE 3.5 ± 0.6 kcal/mol, Ea = 24.4 ± 0.6 kcal/mol
2. CC1[N-][NH+]=C(C#N)O1; ΔE 26.5 ± 0.6 kcal/mol, Ea = 63.2 ± 0.6 kcal/mol
3. CC1=[NH+][N-]C(C#N)O1; ΔE 27.6 ± 0.6 kcal/mol, Ea = 65.6 ± 0.6 kcal/mol

---

From COCOC(=O)/C=C(/N)O
1. COCO/C(O)=C/C(N)=O; ΔE 3.3 ± 0.7 kcal/mol, Ea = 4.1 ± 0.7 kcal/mol
2. COCO.NC(=O)C=C=O; ΔE 27.7 ± 0.7 kcal/mol, Ea = 27.9 ± 0.7 kcal/mol
3. COCOC(=O)C=C=O.N; ΔE 27.5 ± 0.7 kcal/mol, Ea = 54.0 ± 0.7 kcal/mol

---

From C=C/C=C/[C@@H](C)[C@H](N)CC
1. C=C/C=C/C(C)=C/N.CC; ΔE 12.2 ± 0.7 kcal/mol, Ea = 105.2 ± 0.8 kcal/mol

---

From C=CC1CNCO1
1. C=NCO/C=C\C; ΔE 13.1 ± 0.5 kcal/mol, Ea = 54.9 ± 0.5 kcal/mol
2. C[C@H]1[C@@H]2CN[C@H]1O2; ΔE 9.7 ± 0.5 kcal/mol, Ea = 65.9 ± 2.1 kcal/mol
3. C=CC(O)CN=C; ΔE 7.4 ± 0.5 kcal/mol, Ea = 67.7 ± 0.5 kcal/mol
4. C1=CCNC1.C=O; ΔE 17.4 ± 0.5 kcal/mol, Ea = 69.0 ± 0.5 kcal/mol
5. C=C=CCNCO; ΔE 20.4 ± 0.5 kcal/mol, Ea = 77.5 ± 0.5 kcal/mol
6. C[C@@H]1[C@H]2CN1CO2; ΔE 18.1 ± 0.5 kcal/mol, Ea = 91.6 ± 0.6 kcal/mol

---

From C[C@@H]1OCC2=C1[C@H](F)SC2
1. C=C1CO[C@@H](C)[C@]12S[C@H]2F; ΔE 17.3 ± 0.7 kcal/mol, Ea = 60.8 ± 2.1 kcal/mol
2. C=C1CO[C@@H](C)[C@@H]1C(F)=S; ΔE 9.7 ± 0.7 kcal/mol, Ea = 62.1 ± 0.7 kcal/mol
3. C=C1CS[C@@H](F)[C@@H]1C(C)=O; ΔE -5.1 ± 0.7 kcal/mol, Ea = 63.7 ± 2.1 kcal/mol
4. C=CC1=C(CO)CSC1F; ΔE 6.7 ± 0.7 kcal/mol, Ea = 65.4 ± 0.7 kcal/mol
5. C.FC1SCc2cocc21; ΔE 6.5 ± 0.7 kcal/mol, Ea = 75.5 ± 0.7 kcal/mol